Easiest reactions found, calculated (gas phase, electronic energies; products apart; from a machine-learned potential)

**C=C=C(N)/N=C(\C)C#CCl**

| product | barrier (kcal/mol) | reaction energy (kcal/mol) | kind |
|---|---|---|---|
| C=C/C(N)=N\C(=C)C#CCl | 21.6 ± 0.7 | -22.5 ± 0.7 | [1,5] hydrogen shift |
| C#C/C(N)=N\C(C)C#CCl | 30.5 ± 0.7 | -4.0 ± 0.7 | [1,5] hydrogen shift |
| C=CC(=N)/N=C(\C)C#CCl | 44.7 ± 0.7 | -22.0 ± 0.7 | [1,3] hydrogen shift |
| CC1=C=C(Cl)CC2=C(N)N12 | 53.8 ± 0.7 | +28.2 ± 0.7 |  |

**CN1CBC(CO)N1**

| product | barrier (kcal/mol) | reaction energy (kcal/mol) | kind |
|---|---|---|---|
| C=CNN(C)CBO | 18.1 ± 0.6 | -31.2 ± 0.6 |  |
| CN1C[BH2-]C(C=[OH+])N1 | 23.9 ± 0.6 | +20.4 ± 0.6 | [1,3] hydrogen shift |
| C=C1BCN(C)N1.O | 61.0 ± 0.6 | +4.5 ± 0.6 | loss of water |
| C=NC[BH-]1[NH2+]C1CO | 69.2 ± 0.6 | -24.4 ± 0.6 |  |
| C=O.CN1CBCN1 | 90.5 ± 0.6 | +20.3 ± 0.6 | loss of formaldehyde |

**C[C@]12CC[C@@](C)(F)[C@H]1C2**

| product | barrier (kcal/mol) | reaction energy (kcal/mol) | kind |
|---|---|---|---|
| C=C1CC[C@]2(C)C[C@H]12.F | 53.4 ± 0.6 | +13.8 ± 0.6 | loss of hydrogen fluoride |
| CC1=CC[C@]2(C)C[C@H]12.F | 53.5 ± 0.6 | +12.6 ± 0.6 | loss of hydrogen fluoride |
| CC1=C(C)C(C)(F)CC1 | 64.7 ± 0.6 | -13.3 ± 0.6 |  |
| C=C1CC[C@@](C)(F)[C@H]1C | 72.5 ± 2.1 | -8.1 ± 0.6 |  |
| C=C1CCC(C)(F)CC1 | 73.3 ± 2.1 | -13.0 ± 0.6 |  |

**NC(=S)[C@](O)(F)[C@H]1CCO1**

| product | barrier (kcal/mol) | reaction energy (kcal/mol) | kind |
|---|---|---|---|
| N=C(S)[C@](O)(F)[C@H]1CCO1 | 45.0 ± 0.7 | +13.2 ± 0.7 | [1,3] hydrogen shift |
| F.NC(=S)C(=O)C1CCO1 | 45.6 ± 0.7 | +13.4 ± 0.7 | loss of hydrogen fluoride |
| NC(=S)[C@@]1(F)O[C@@H]1CCO | 52.2 ± 0.7 | +11.8 ± 0.7 |  |
| F.NC(=S)/C(O)=C1/CCO1 | 59.8 ± 0.7 | +12.5 ± 0.7 | loss of hydrogen fluoride |
| C=C.NC(=S)C(O)(F)C=O | 63.3 ± 0.7 | +13.8 ± 0.7 | retro-[2+2] cycloaddition |
| C=CC(O)(F)C(N)=S.C=O | 65.0 ± 0.7 | +15.7 ± 0.7 | retro-[2+2] cycloaddition |

**C#C[C@](Cl)(SCC)[C@H]1CC1=O**

| product | barrier (kcal/mol) | reaction energy (kcal/mol) | kind |
|---|---|---|---|
| C#CC(Cl)(C=C)SCC.[C-]#[O+] | 38.1 ± 0.8 | -18.0 ± 0.8 | retro-[2+1] cycloaddition |
| C=C=C(Cl)C1CC1=O.CC=S | 41.7 ± 0.8 | +17.5 ± 0.8 |  |
| CCSC(Cl)=C=COC1=CC1 | 62.0 ± 0.8 | +29.8 ± 0.8 | [3,3] sigmatropic shift |
| O=C1CC1/C(Cl)=C1/CCCS1 | 72.7 ± 0.8 | -41.1 ± 0.8 |  |

**CO[C@H](O)[C@@H](C)S**

| product | barrier (kcal/mol) | reaction energy (kcal/mol) | kind |
|---|---|---|---|
| CC(S)C=O.CO | 47.6 ± 0.5 | +14.6 ± 0.5 | loss of methanol |
| CO/C=C(/C)S.O | 69.4 ± 0.5 | +17.1 ± 0.5 | loss of water |
| CO[C@@H](S)[C@H](C)O | 75.3 ± 0.5 | +3.8 ± 0.5 |  |
| C=CC(O)OC.S | 77.7 ± 2.1 | +24.1 ± 0.5 | loss of hydrogen sulfide |
| C/C=C(\O)OC.S | 78.8 ± 2.1 | +22.3 ± 0.5 | loss of hydrogen sulfide |
| CCS.COC=O | 83.4 ± 0.5 | +2.2 ± 0.5 |  |

**CN/C(O)=C/C(C)=O**

| product | barrier (kcal/mol) | reaction energy (kcal/mol) | kind |
|---|---|---|---|
| C[NH2+]C(=O)/C=C(\C)[O-] | 34.5 ± 0.6 | +13.2 ± 0.6 | [1,3] hydrogen shift |
| CNC(=O)CC(C)=O | 39.1 ± 0.6 | -21.0 ± 0.6 | [1,3] hydrogen shift |
| C.CNC(=O)C=C=O | 43.1 ± 0.6 | +3.1 ± 0.6 | loss of methane |
| C/N=C(\O)CC(C)=O | 55.1 ± 0.6 | -7.3 ± 0.6 | [1,3] hydrogen shift |
| CNC(O)=C=C(C)O | 62.7 ± 0.6 | +27.5 ± 0.6 | [1,3] hydrogen shift |
| C=C(O)/C=C(\O)NC | 65.9 ± 0.6 | +11.4 ± 0.6 | [1,3] hydrogen shift |

**CC1=C=C(F)OC(C)C1**

| product | barrier (kcal/mol) | reaction energy (kcal/mol) | kind |
|---|---|---|---|
| C=CC.CC#CC(=O)F | 27.6 ± 0.7 | -6.0 ± 0.6 | retro-[4+2] cycloaddition |
| C=C(C)C#CF.CC=O | 50.1 ± 0.6 | +24.5 ± 0.6 | retro-[4+2] cycloaddition |

**C/C(S)=C(/C)O[SiH3]**

| product | barrier (kcal/mol) | reaction energy (kcal/mol) | kind |
|---|---|---|---|
| CC(=O)C(C)([SiH3])S | 39.7 ± 0.6 | +11.6 ± 0.5 | [1,3] shift of a group |
| CC(=S)C(C)O[SiH3] | 57.6 ± 0.5 | -0.1 ± 0.5 | [1,3] hydrogen shift |
| C=C(S)C(C)=O.[SiH4] | 67.6 ± 0.5 | +38.8 ± 0.5 |  |
| CC1=C(S)C[SiH2]O1.[H][H] | 68.0 ± 0.5 | +8.9 ± 0.5 | loss of hydrogen |
| C=C=C(C)S.O[SiH3] | 80.0 ± 0.5 | +30.4 ± 0.5 |  |
| C.CC(=C=S)O[SiH3] | 103.5 ± 0.5 | +29.2 ± 0.5 | loss of methane |

**COC(=O)C1=NC1=O**

| product | barrier (kcal/mol) | reaction energy (kcal/mol) | kind |
|---|---|---|---|
| COC(=O)C#N.[C-]#[O+] | 11.6 ± 0.6 | -33.5 ± 0.6 | retro-[2+1] cycloaddition |

**CSC#CC(C)(N)N**

| product | barrier (kcal/mol) | reaction energy (kcal/mol) | kind |
|---|---|---|---|
| CSC1=[C-]C(C)(N)[NH2+]1 | 51.3 ± 0.6 | +46.6 ± 0.6 | ring closure (ring of 4) |
| C#CSC.CC(=N)N | 52.2 ± 0.6 | +9.9 ± 0.6 |  |
| CSC#CC(C)=N.N | 56.4 ± 0.6 | +8.4 ± 0.6 | loss of ammonia |
| C=C(N)C#CSC.N | 70.4 ± 0.6 | +12.8 ± 0.6 | loss of ammonia |
| C[NH2+]C(C)(N)C#C[S-] | 71.8 ± 0.6 | +18.4 ± 0.6 | [1,5] shift of a group |

**N#CSC1(F)SN1Br**

| product | barrier (kcal/mol) | reaction energy (kcal/mol) | kind |
|---|---|---|---|
| F/C(=N\Br)SN=C=S | 27.3 ± 0.6 | -20.8 ± 0.6 |  |
| N#CS/C(F)=[N+](\[S-])Br | 27.4 ± 2.1 | +1.0 ± 0.6 | ring opening |
| N#CSC(F)(Br)N=S | 27.5 ± 2.1 | -9.4 ± 2.1 |  |
| N#CSS/C(F)=N/Br | 40.2 ± 2.1 | -27.3 ± 0.6 |  |